Loss of water, calculated reaction energy and barrier (gas phase, electronic energies; products apart; closed-shell steps only; machine-learned potential, ±0.6 kcal/mol)

(reaction energy, barrier; kcal/mol)
CC(C)SCCN(C)O>>C/N=C/CSC(C)C.O  -26  62
CP(C)CCCO>>C=CCP(C)C.O  10  71
CS(=O)(=O)C(CO)CBr>>C=C(CBr)S(C)(=O)=O.O  14  60
CCC(CO)CO>>CCC1COC1.O  23  82
COC#CC(N)(O)C#N>>COC#CC(=N)C#N.O  7  53
CC(=O)NCC(CO)P(C)C>>C=C(CNC(C)=O)P(C)C.O  9  70
C=CCC(C)CO>>C=CCC(=C)C.O  9  73
C#CCC(CO)CCCl>>C#CCC(=C)CCCl.O  12  74
C=CC(=C=N)CO>>C=CC(=C)C#N.O  -15  46
CC/C(OC)=C(/C)O>>C=C=C(CC)OC.O  26  84